Loss of formic acid: 10 computed examples (electronic energies, gas phase; products apart; closed-shell steps only; from a machine-learned potential)

(reaction energy, barrier; kcal/mol)
COC(=C=O)OC(O)O → COC(=O)C=O.O=CO: -39.4 ± 0.4, 19.5 ± 0.4
COC(=C=O)OC(O)O → COC(O)=C=O.O=CO: +5.7 ± 0.4, 36.9 ± 0.4
CC(C)(C)C(=O)OCO → CC(C)(C)C=O.O=CO: +14.7 ± 0.4, 66.0 ± 0.4
O=CO[C@H]1CC[C@@H](Br)O1 → BrC1CC=CO1.O=CO: +19.1 ± 0.6, 46.9 ± 0.6
CCC(C)(/C=N/C)OCO → CC/C(C)=C\NC.O=CO: -5.1 ± 0.7, 49.4 ± 0.7
C=CSC(O)O → CC=S.O=CO: -4.7 ± 0.4, 27.1 ± 0.4
C=C=C(NCBr)OCO → CC#CNCBr.O=CO: -5.4 ± 0.6, 48.7 ± 0.6
CCC(C=C=O)OCO → CC/C=C/C=O.O=CO: -12.5 ± 0.4, 45.8 ± 0.4
C/C=C/COC=O → C=C=CC.O=CO: +26.1 ± 0.3, 66.0 ± 0.3
CCC(C)(/C=N/C)OCO → CCC1(C)CN1C.O=CO: +7.3 ± 0.7, 71.1 ± 0.7